Lowest calculated barriers found (gas phase, no zero-point energy; products apart; from a machine-learned potential)

**C/C(=C/O)C1(S)CCO1**

| product | barrier (kJ/mol) | reaction energy (kJ/mol) |
|---|---|---|
| C/C(C=O)=C1/CCO1.S | 115 ± 3 | 34 ± 3 |
| C/C(=C/O)C(=S)CCO | 163 ± 3 | -73 ± 3 |
| C=C(S)/C(C)=C\O.C=O | 230 ± 9 | 59 ± 3 |
| CCOC(=S)/C(C)=C\O | 235 ± 3 | -100 ± 3 |
| C/C(=C/O)C(=O)S.C=C | 284 ± 3 | -32 ± 3 |

---

**C/C(=C/N)OC(O)C(C)C**

| product | barrier (kJ/mol) | reaction energy (kJ/mol) |
|---|---|---|
| CC(=O)CN.CC(C)C=O | 157 ± 3 | 20 ± 3 |
| C/C(O)=C/N.CC(C)C=O | 196 ± 3 | 44 ± 3 |
| CC(=O)CN.CC(C)=CO | 204 ± 3 | 50 ± 3 |
| CC(C)=CO/C(C)=C\N.O | 297 ± 3 | 78 ± 3 |

---

**N=C(O)C(CO)ONCl**

| product | barrier (kJ/mol) | reaction energy (kJ/mol) |
|---|---|---|
| NC(=O)C(CO)ONCl | 157 ± 3 | -58 ± 3 |
| N[C@]1(O)OC[C@@H]1ONCl | 222 ± 3 | 45 ± 3 |
| N#CC(CO)ONCl.O | 276 ± 3 | 54 ± 3 |
| N/C(O)=C(\CO)ONCl | 305 ± 3 | 38 ± 3 |

---

**C/C=C(\N)N(C)C=O**

| product | barrier (kJ/mol) | reaction energy (kJ/mol) |
|---|---|---|
| C/N=C/O.CC=C=N | 198 ± 2 | 165 ± 2 |